Computed reactions and barriers (electronic energies, gas phase; relative to separate molecules; machine-learned potential, ±0.8 kcal/mol)

CC(/C=[CH:1]/c1ccco1)=[O:2].[FH:3] → C/C(=C/[CH:1](c1ccco1)[F:3])[OH:2] (addition): broken F3-H4; formed C1-F3, O2-H4; Ea = 20 kcal/mol, ΔE = 3 kcal/mol

C[C:1](/C=C/c1ccco1)=[O:2].[FH:3] → C[C:1](/C=C/c1ccco1)([OH:2])[F:3] (addition): broken F3-H4; formed C1-F3, O2-H4; Ea = 31 kcal/mol, ΔE = -6 kcal/mol

CC(=O)/[CH:2]=[CH:1]/c1ccco1.[FH:3] → CC(=O)[CH2:2][CH:1](c1ccco1)[F:3] (addition): broken F3-H4; formed C1-F3, C2-H4; Ea = 46 kcal/mol, ΔE = -6 kcal/mol

CC(=O)/C=C/c1c[cH:1][cH:2]o1.[FH:3] → CC(=O)/C=C/C1=C[CH2:1][CH:2]([F:3])O1 (addition): broken F3-H4; formed C1-H4, C2-F3; Ea = 49 kcal/mol, ΔE = -2 kcal/mol

CC(=O)/C=C/[c:1]1cc[cH:2]o1.[FH:3] → CC(=O)/C=C/[C:1]1([F:3])C=C[CH2:2]O1 (addition): broken F3-H4; formed C1-F3, C2-H4; Ea = 52 kcal/mol, ΔE = 6 kcal/mol

CC(=O)/[CH:2]=[CH:1]/c1ccco1.[FH:3] → CC(=O)[CH:2]([CH2:1]c1ccco1)[F:3] (addition): broken F3-H4; formed C1-H4, C2-F3; Ea = 55 kcal/mol, ΔE = -6 kcal/mol